Calculated reaction energies (gas phase, electronic energies; relative to separate molecules; from a machine-learned potential, ±4 kJ/mol)

From C#COCCO.FC1(CCl)CN1
- OCCO/[C-]=C/[NH+]1CC1(F)CCl: energy change +94 kJ/mol